Addition, calculated (gas phase, electronic energies; relative to separate molecules; closed-shell steps only; ±0.8 kcal/mol)

(barrier, reaction energy; kcal/mol)
B/C=C\C(C)S.O=C1N=CC=N1 | CC(S)/C=C\BN1CC=NC1=O | 2.0 | -73.2
N=C=CCCO.ONC#CCl | N/C(=C\CCO)C(Cl)=C=NO | 18.3 | -56.3
NC1CNPC1.S=NC1CN1 | C1NPC[C@H]1NSN[C@@H]1CN1 | 23.6 | -28.4
C/C=C1/OP1C.O=c1o[nH]cc(F)oo1 | CC[C@]1([C@]2(F)C=NOC(=O)OO2)OP1C | 31.4 | -40.9
C/C=C(/C)NN.C=C(CCl)SC | C=C[C@](C)(NN)[C@](C)(CCl)SC | 34.2 | -14.2
CC(Br)SN.O=C(F)OCF | C[C@H](Br)SN[C@](O)(F)OCF | 38.1 | -4.5
NCON=S.O=C1CC=CO1 | O=C1CCC(NCON=S)O1 | 55.5 | -21.0
N#C[C@H]1[C@@H]2NN12.OCCOCS | N=C(OCCOCS)[C@H]1[C@@H]2NN21 | 57.6 | -14.2